Loss of hydrogen sulfide, calculated (gas phase, no zero-point energy; products apart; closed-shell steps only; ±2 kJ/mol)

reaction energy in kJ/mol
CCC1=C(NS)C1C | CCC1=C(C)C1=N.S | -3
CC(Cl)(C=N)C1=CCCN1S | CC(Cl)(C=N)C1=NCC=C1.S | -18
CCC(N)(F)S | CCC(=N)F.S | +52
CC(C)(F)C(C)(O)S | CC(=O)C(C)(C)F.S | +34
C[C@H](S)C[C@](O)(S)CO | CC(S)/C=C(/O)CO.S | +86
CC(C)(F)C(C)(O)S | C=C(O)C(C)(C)F.S | +83